Computed reactions, easiest found (gas phase, no zero-point energy; ±0.3 kcal/mol)

Reactions of CC1=[O+]COCC1
  CC1CCOC=[O+]1   barrier 46.7 kcal/mol; reaction energy -11.1 kcal/mol
  CC1(C)C=[O+]CO1   barrier 55.6 kcal/mol; reaction energy 13.4 kcal/mol
  C=C1CCOC[OH+]1   barrier 74.3 kcal/mol; reaction energy 26.0 kcal/mol
  C[C-]1CC[OH+]C=[O+]1   barrier 87.5 kcal/mol; reaction energy 71.3 kcal/mol